Calculated reactions (gas phase, electronic energies; products apart; from a machine-learned potential)

CC[C:3](C)([C:2](Cl)(Cl)C=[CH2:1])[SH:4] → CC[C:3](C)=[S:4].Cl[C:2](Cl)=C[CH3:1] (fragmentation): broken C2–C3, S4–H5; formed C1–H5; energy change 15 ± 1 kcal/mol; barrier 44 ± 1 kcal/mol

CC[C:3](S)([C:2](Cl)(Cl)C=[CH2:1])[CH3:4] → CC[C:3](S)=[CH2:4].Cl[C:2](Cl)=C[CH3:1] (fragmentation): broken C2–C3, C4–H5; formed C1–H5; energy change 20 ± 1 kcal/mol; barrier 57 ± 1 kcal/mol

CCC(C)(C(Cl)(Cl)[CH:2]=[CH2:1])[SH:3] → CC[C@@]1(C)C(Cl)(Cl)[C@@H:2]([CH3:1])[S:3]1 (rearrangement): broken S3–H4; formed C1–H4, C2–S3; energy change -12 ± 1 kcal/mol; barrier 61 ± 1 kcal/mol

C=CC(Cl)(Cl)[C:1](C)([SH:2])[CH2:3]C → C=CC(Cl)(Cl)[C:1](C)=[S:2].C[CH3:3] (loss of ethane): broken C1–C3, S2–H4; formed C3–H4; energy change 22 ± 1 kcal/mol; barrier 80 ± 1 kcal/mol

C=C[C:1](Cl)(Cl)[C:2](C)(CC)[SH:3] → C=C[CH:1](Cl)Cl.CC[C:2](C)=[S:3] (fragmentation): broken C1–C2, S3–H4; formed C1–H4; energy change 17 ± 1 kcal/mol; barrier 81 ± 1 kcal/mol

C=CC(Cl)(Cl)[C:1](CC)([CH3:2])[SH:3] → C=CC(Cl)(Cl)[C:1](CC)=[S:3].[CH4:2] (loss of methane): broken C1–C2, S3–H4; formed C2–H4; energy change 18 ± 1 kcal/mol; barrier 86 ± 2 kcal/mol